Isomers, calculated energies in eV (gas phase, electronic energies; best shapes found; ±0.03 eV)

C[C@]1(N)CC[C@H](F)[C@@H]1F  0.00
CCC(C)(N)/C(F)=C\F  0.93
CC(C)(CN)/C(F)=C\F  0.97